Computed reactions and their energies (gas phase, electronic energies; products apart; machine-learned potential, ±0.5 kcal/mol)

Start: CC#C[C@H]1C[C@]1(O)CC

| product | reaction energy (kcal/mol) |
|---|---|
| CC=C=CCC(=O)CC | -17 |
| CC=C=CC/C(O)=C\C | -5 |
| CC=C=CC/C(O)=C/C | -7 |
| CC#CC1C=C1CC.O | 37 |